Easiest reactions found, calculated (electronic energies, gas phase; reactants and products apart; closed-shell steps only)

{"reactant": "C/C=C(/C)S/C(C)=C\\C", "reactions_kcal_mol": [{"product": "C=C=CC.CCC(C)=S", "reaction_energy": 35.3, "barrier": 63.0, "error": 0.6}]}
{"reactant": "CCO.CS(=O)(=O)CCl", "reactions_kcal_mol": [{"product": "CCOS(C)(=O)(O)CCl", "reaction_energy": 37.6, "barrier": 42.1, "error": 0.7, "type": "addition"}, {"product": "CCOCCl.CS(=O)O", "reaction_energy": 6.1, "barrier": 73.9, "error": 0.6}, {"product": "CC(O)S(C)(=O)(O)CCl", "reaction_energy": 50.2, "barrier": 82.9, "error": 0.7, "type": "addition"}, {"product": "CCOS(C)(=O)=O.CCl", "reaction_energy": -10.6, "barrier": 83.1, "error": 0.7}, {"product": "C.CCOS(=O)(=O)CCl", "reaction_energy": -7.0, "barrier": 89.4, "error": 0.7}]}
{"reactant": "C#N.COCCl", "reactions_kcal_mol": [{"product": "COC/N=C\\Cl", "reaction_energy": -6.6, "barrier": 42.6, "error": 0.4}, {"product": "COC/C=N\\Cl", "reaction_energy": 14.7, "barrier": 69.3, "error": 0.4}, {"product": "N=CCOCCl", "reaction_energy": -8.8, "barrier": 75.8, "error": 0.4, "type": "addition"}, {"product": "C/N=C\\OCCl", "reaction_energy": -11.0, "barrier": 79.3, "error": 0.4}, {"product": "CO/C=N\\CCl", "reaction_energy": -9.8, "barrier": 82.1, "error": 0.5}, {"product": "COC(Cl)C=N", "reaction_energy": -9.3, "barrier": 93.5, "error": 0.5, "type": "addition"}]}
{"reactant": "[SiH3]CCl", "reactions_kcal_mol": [{"product": "C[SiH2]Cl", "reaction_energy": -43.1, "barrier": 56.7, "error": 0.2}, {"product": "C=[SiH2].Cl", "reaction_energy": 34.3, "barrier": 77.7, "error": 2.0, "type": "loss of hydrogen chloride"}]}
{"reactant": "Br.COc1ccc(CCl)cc1", "reactions_kcal_mol": [{"product": "CO[C@]1(Br)C=C[C@H](CCl)C=C1", "reaction_energy": 14.6, "barrier": 27.9, "error": 0.8, "type": "addition"}, {"product": "COC1=CC=C(CCl)C(Br)C1", "reaction_energy": 5.9, "barrier": 33.9, "error": 0.8, "type": "addition"}, {"product": "COC1=CCC(Br)(CCl)C=C1", "reaction_energy": 10.1, "barrier": 38.9, "error": 0.8, "type": "addition"}, {"product": "COC1=CC=C(CCl)CC1Br", "reaction_energy": 7.6, "barrier": 39.9, "error": 0.8, "type": "addition"}, {"product": "CO[C@H]1C=C[C@@](Br)(CCl)C=C1", "reaction_energy": 18.3, "barrier": 41.4, "error": 0.9, "type": "addition"}, {"product": "CO[C@@H]1C=CC(CCl)=C[C@H]1Br", "reaction_energy": 16.9, "barrier": 51.3, "error": 0.8, "type": "addition"}]}
{"reactant": "CC1=C(C#CF)NN1C", "reactions_kcal_mol": [{"product": "C/N=C(\\C)C(=N)C#CF", "reaction_energy": -34.8, "barrier": 24.5, "error": 0.7, "type": "ring opening"}, {"product": "C=C1C(=C=CF)NN1C", "reaction_energy": -12.3, "barrier": 41.4, "error": 0.7, "type": "[1,5] hydrogen shift"}, {"product": "CC1=[N+](C)[N-]C1C#CF", "reaction_energy": 20.4, "barrier": 45.7, "error": 0.7, "type": "[1,2] hydrogen shift"}, {"product": "CC1=[N+](C)[N-]C1=C=CF", "reaction_energy": 5.7, "barrier": 68.0, "error": 0.6, "type": "[1,4] hydrogen shift"}]}